Loss of ethylene, calculated reaction energy (gas phase, no zero-point energy; products apart; closed-shell steps only; from a machine-learned potential, ±0.6 kcal/mol)

(reaction energy; kcal/mol)
CC[C@]1(S)O[C@H](P)CC1=S | C=C.PC1CC(S)=C(S)O1 | 32.1
C=C(CCC)C(C)CN | C=C.C=C(C)C(C)CN | 23.4
CC[C@]1(N)N=C[C@]1(C)O | C=C.CC1(O)CN=C1N | 19.0
C=C1OC(=O)[C@H](C)[C@@H]1CC | C=C.CC1=CC(C)C(=O)O1 | 24.3
CCSS[SiH2]S | C=C.S[SiH2]SS | 28.4
CCN(C=O)CCN | C=C.NCC/N=C/O | 34.1
CCC(N)(O)C(=O)OC | C=C.CO/C(O)=C(/N)O | 56.0
C=C(O)C(F)(Cl)SCC | C=C.C=C(O)C(F)(S)Cl | 29.6
CCN(C)/C(=N/N)OC | C=C.CN/C(=N/N)OC | 22.0
CCSC(N)(CC)OC | C=C.CCC(N)(S)OC | 25.3
CCCCNCC | C=C.CCNCC | 25.1
C=CC(=N)OCC(=O)F | C=C.N#COCC(=O)F | 35.9